Partners for CC(=O)CCCCl: lowest calculated barriers found (gas phase, electronic energies; relative to separate molecules; closed-shell steps only; machine-learned potential)

| partner | products | barrier (kJ/mol) | reaction energy (kJ/mol) |
|---|---|---|---|
| methanethiol | CSC(C)(O)CCCCl | 165 ± 3 | -39 ± 3 |
| 2-methoxybutadiene | CO/C(C)=C/CC(Cl)CCC(C)=O | 240 ± 9 | -97 ± 4 |
| hydrogen bromide | CC(O)(Br)CCCCl | 82 ± 2 | -38 ± 3 |
| ethanol | CCOC(C)(O)CCCCl | 154 ± 3 | -38 ± 3 |
| hydrogen fluoride | CC(O)(F)CCCCl | 137 ± 2 | -35 ± 2 |
| formonitrile oxide | CC1(CCCCl)OC=NO1 | 66 ± 3 | -145 ± 3 |
| formic acid | CC(O)(CCCCl)OC=O | 41 ± 3 | -36 ± 3 |
| hydroxyborane | CC(CCCCl)OBO | 53 ± 3 | -204 ± 3 |
| hydrogen sulfide | CC(O)(S)CCCCl | 159 ± 2 | -28 ± 2 |